Addition, calculated (gas phase, electronic energies; relative to separate molecules; closed-shell steps only)

(barrier, reaction energy; kcal/mol)
N#CCCC=C=O.c1cc[nH]c1 → N#CCCC(=C=O)C1C=CCN1: 53.5 ± 0.8, 3.4 ± 0.8
C#CCC(C)=C=O.C=P → C#CCC(=C)C(=O)PC: 21.1 ± 0.7, -33.7 ± 0.6
C=CO.O=C=CCc1ccc(Cl)cc1 → O=C=CCC1=CC=C(Cl)CC1CC=O: 44.0 ± 1.0, -0.3 ± 1.0
C=CN(C)C.CC(O)=C=O → C=C(O)C(=O)C(C)N(C)C: 39.3 ± 0.7, -41.2 ± 0.7
CC(=C=O)OC(F)(F)F.[SiH4] → C/C(=C/O[SiH3])OC(F)(F)F: 23.6 ± 0.7, -52.0 ± 0.7
C=CC=C.CC([SiH3])=C=O → C/C=C\CCC([SiH3])=C=O: 49.4 ± 2.1, -21.2 ± 0.6
CC=C=O.c1c[nH]cn1 → CC#COC1CN=CN1: 51.3 ± 0.6, 28.8 ± 0.6
Cl.O=C=CCCC(=O)O → O=C(O)CCCC(=O)Cl: 16.7 ± 0.6, -29.2 ± 0.6
CC(Br)=C=O.Cl → C/C(Br)=C(/O)Cl: 36.5 ± 0.4, -16.3 ± 0.4
COc1ccc(C(C)=C=O)cc1.[SiH4] → COC1=CC/C(=C(\C)C(=O)[SiH3])C=C1: 60.9 ± 1.0, 2.7 ± 0.9
CC(=C=O)CF.CC(CO)CCl → C/C(CF)=C(/O)OCC(C)CCl: 30.0 ± 0.8, -15.9 ± 0.8
Br.O=C=CCc1cccs1 → O=C=CC[C@H]1SC=C[C@@H]1Br: 28.7 ± 0.7, -1.7 ± 0.7
C#CCC=C=O.c1ccncc1 → O=C=CC=C=CC1C=CC=NC1: 49.9 ± 0.8, 4.7 ± 0.8
CC(=C=O)CC(=O)O.CO → COC(=O)C(C)CC(=O)O: 36.3 ± 0.4, -44.7 ± 0.4
NO.O=C=CCc1ccc(Cl)cc1 → O=C(CCc1ccc(Cl)cc1)NO: 38.9 ± 0.9, -41.5 ± 0.9